Loss of formic acid, calculated (gas phase, electronic energies; closed-shell steps only; ±0.5 kcal/mol)

(barrier; kcal/mol)
C/C(O)=N/C=O>>CC#N.O=CO  67.5
COCC(C)(F)OCO>>COCC(C)F.O=CO  94.8
CCOCC(=O)C(C)OC=O>>C=CC(=O)COCC.O=CO  55.1
C=CC(CC)(OCO)C(C)=O>>C/C=C(\CC)C(C)=O.O=CO  41.6
C/C(OC=O)=C(/N)O>>C=C=C(N)O.O=CO  60.7